Addition, calculated barrier and reaction energy (gas phase, no zero-point energy; relative to separate molecules; closed-shell steps only; from a machine-learned potential)

barrier, reaction energy in kcal/mol
C=C1C=CC1F.CCC1C=NC1 → CC[C@@H]1C=N[C@H]1[C@]1(C)C=C[C@H]1F: 34.2 ± 0.8, -29.7 ± 0.8
C1=CC(c2ccccc2)CC1.O=CO → O=CO[C@@H]1CC[C@@H](c2ccccc2)C1: 37.2 ± 0.6, -15.2 ± 0.6
C#N.COC1C=CCC1 → CO[C@@H]1CC=C[C@@H]1C=N: 38.3 ± 0.6, -8.9 ± 0.6
C=C(C)C1C=CCC1.CC(=O)O → CC(=O)OC[C@@H](C)[C@H]1C=CCC1: 40.7 ± 0.5, -13.3 ± 0.5
C=COC.OC1C=CCC1 → CO[C@@H](C)O[C@@H]1C=CCC1: 48.0 ± 0.4, -20.7 ± 0.4
C1=CC(c2ccncc2)CC1.O → O[C@@H]1C=NC=C[C@H]1[C@H]1C=CCC1: 78.2 ± 0.8, 23.4 ± 0.8